Reactions found by calculation (electronic energies, gas phase; closed-shell steps only; from a machine-learned potential, ±4 kJ/mol)

Cc1cc[c:2](COB(O)[OH:1])[cH:3]c1>>CC1=C[CH2:3][C:2]2(C=C1)COB(O)[O:1]2
broken O1-H4; formed O1-C2, C3-H4
barrier 299 kJ/mol, reaction energy 99 kJ/mol